Calculated barriers for different R in [R]C1=CCC1 with methylamine (addition) (gas phase, no zero-point energy; relative to separate molecules; lowest routes found; from a machine-learned potential)

R = difluoromethyl: CN.FC(F)C1=CCC1 → CN[C@@H]1CC[C@H]1C(F)F

barrier, eV
CC(=O)C1=CCC1.CN → CN[C@@H]1CC[C@H]1C(C)=O: 1.57 ± 0.03
CN.FC(F)C1=CCC1 → CN[C@@H]1CC[C@H]1C(F)F: 1.80 ± 0.03
C1=C(c2cccs2)CC1.CN → CN[C@@H]1CC[C@H]1c1cccs1: 1.92 ± 0.03
CN.Fc1ccc(C2=CCC2)cc1 → CN[C@@H]1CC[C@H]1c1ccc(F)cc1: 1.94 ± 0.04
CN.C[Si](C)(C)C1=CCC1 → CN[C@@H]1CC[C@H]1[Si](C)(C)C: 1.95 ± 0.03
C1=CCC1.CN → CNC1CCC1: 2.04 ± 0.02